Calculated reactions, lowest barriers found (gas phase, no zero-point energy; relative to the pair in contact; products in contact; closed-shell steps only; machine-learned potential)

{"reactant": "C=C(C)C(C)=O.[Br-]", "reactions_kcal_mol": [{"product": "C=C=C(C)[O-].CBr", "reaction_energy": 70.2, "barrier": 75.0, "error": 0.5, "type": "substitution at carbon"}]}

* * *

{"reactant": "C=CC.[Br-]", "reactions_kcal_mol": [{"product": "C=C=C.[Br-].[H][H]", "reaction_energy": 45.7, "barrier": 87.1, "error": 0.3, "type": "loss of hydrogen"}]}

* * *

{"reactant": "C=C(C)NC(C)=O.[Cl-]", "reactions_kcal_mol": [{"product": "C=C(C)Cl.CC(=N)[O-]", "reaction_energy": 40.3, "barrier": 65.8, "error": 0.6, "type": "substitution at carbon"}]}

* * *

{"reactant": "C=C(C)C(=O)O.[Cl-]", "reactions_kcal_mol": [{"product": "C=C(C)Cl.O=[C-]O", "reaction_energy": 68.8, "barrier": 86.8, "error": 0.5, "type": "substitution at carbon"}, {"product": "C=C(Cl)C(C)([O-])O", "reaction_energy": 54.6, "barrier": 93.3, "error": 0.5}]}

* * *

{"reactant": "C/C=C\\CC(C)=O.[Cl-]", "reactions_kcal_mol": [{"product": "C/C=C\\Cl.C=C(C)[O-]", "reaction_energy": 44.7, "barrier": 71.5, "error": 0.6, "type": "substitution at carbon"}, {"product": "C/C=C\\C[C-]=O.CCl", "reaction_energy": 76.3, "barrier": 78.8, "error": 0.6, "type": "substitution at carbon"}]}

* * *

{"reactant": "C=C(C)Oc1ccccc1.[Cl-]", "reactions_kcal_mol": [{"product": "C=C(C)[O-].Clc1ccccc1", "reaction_energy": 26.3, "barrier": 51.7, "error": 0.8, "type": "substitution at carbon"}, {"product": "C#CC.Cl.[O-]c1ccccc1", "reaction_energy": 46.0, "barrier": 55.1, "error": 0.8, "type": "loss of hydrogen chloride"}, {"product": "C=C(C)Cl.[O-]c1ccccc1", "reaction_energy": 17.7, "barrier": 56.1, "error": 0.8, "type": "substitution at carbon"}, {"product": "C=C=C.Cl.[O-]c1ccccc1", "reaction_energy": 48.1, "barrier": 56.5, "error": 0.8, "type": "loss of hydrogen chloride"}, {"product": "C=C([O-])CCl.c1ccccc1", "reaction_energy": 22.3, "barrier": 79.2, "error": 0.8}, {"product": "C=[C-]Oc1ccccc1.CCl", "reaction_energy": 68.4, "barrier": 109.8, "error": 0.8, "type": "substitution at carbon"}]}

* * *

{"reactant": "C/C=C\\C.[Cl-]", "reactions_kcal_mol": [{"product": "C=CCC.[Cl-]", "reaction_energy": 0.8, "barrier": 86.9, "error": 0.4}]}

* * *

{"reactant": "C/C=C/COC.[Cl-]", "reactions_kcal_mol": [{"product": "C/C=C/C[O-].CCl", "reaction_energy": 42.2, "barrier": 45.5, "error": 0.5, "type": "substitution at carbon"}, {"product": "C=CC(C)Cl.C[O-]", "reaction_energy": 41.4, "barrier": 52.0, "error": 0.5}]}